Computed reactant, transition state and product (gas phase, electronic energies; ±0.8 kcal/mol)

CO/C(C)=C(/CCl)OC(O)F → C=C(OC)C(=C)OC(O)F.Cl (loss of hydrogen chloride)

Reactant (Å):
C -0.439 2.545 1.135
O 0.384 1.416 0.886
C -0.234 0.210 0.773
C -1.491 -0.022 1.544
C 0.363 -0.727 0.017
C -0.115 -2.126 -0.139
Cl -1.404 -2.279 -1.397
O 1.553 -0.395 -0.616
C 1.507 -0.336 -1.996
O 2.517 0.446 -2.450
F 1.655 -1.619 -2.484
H 0.226 3.402 1.107
H -1.200 2.655 0.362
H -0.916 2.493 2.113
H -2.284 0.643 1.204
H -1.328 0.166 2.606
H -1.848 -1.038 1.417
H -0.547 -2.524 0.772
H 0.699 -2.761 -0.466
H 0.556 0.038 -2.368
H 3.300 0.244 -1.929

Transition state (Å), 32 kcal/mol above it:
C -0.811 2.542 0.629
O 0.100 1.449 0.416
C -0.227 0.247 0.790
C -1.511 -0.101 1.349
C 0.686 -0.767 0.370
C 0.313 -2.065 0.391
Cl -2.133 -1.865 -1.110
O 1.843 -0.337 -0.243
C 1.780 -0.289 -1.638
O 2.786 0.490 -2.100
F 1.916 -1.570 -2.102
H -0.299 3.409 0.232
H -1.734 2.362 0.085
H -1.004 2.666 1.691
H -2.117 0.736 1.670
H -1.433 -0.857 2.124
H -1.995 -0.661 0.456
H -0.566 -2.400 0.911
H 0.921 -2.803 -0.108
H 0.826 0.092 -1.993
H 3.612 0.157 -1.730

Product (Å), at 9 kcal/mol:
C -1.134 2.309 0.204
O -0.269 1.230 -0.112
C -0.326 0.153 0.700
C -1.167 -0.016 1.733
C 0.661 -0.868 0.288
C 0.414 -2.173 0.227
Cl -3.369 -0.883 -0.924
O 1.909 -0.347 -0.014
C 2.175 -0.172 -1.365
O 3.283 0.593 -1.501
F 2.385 -1.415 -1.922
H -0.912 3.088 -0.516
H -2.178 2.008 0.110
H -0.940 2.667 1.215
H -1.907 0.718 2.010
H -1.074 -0.903 2.337
H -2.508 -0.693 0.014
H -0.570 -2.550 0.459
H 1.188 -2.862 -0.068
H 1.346 0.287 -1.896
H 3.947 0.259 -0.891

Changing bonds at start, saddle and product (Å; atoms numbered as listed): C4–H17 1.08, 1.16, 2.28; C6–Cl7 1.81, 2.88, 4.16; Cl7–H17 3.11, 1.98, 1.29